Calculated start, saddle point and product (gas phase, electronic energies; machine-learned potential, ±2 kJ/mol)

C=NC(C)/C(S)=C/C → C/C=C1\SCNC1C

Reactant (Å):
C 1.8 -0.2 -2.2
N 1.4 -0.7 -1.1
C -0.0 -0.5 -0.8
C -0.8 -1.8 -0.9
C -0.1 0.1 0.6
S 0.7 -0.8 1.9
C -0.8 1.3 0.9
C -0.9 1.9 2.2
H 2.8 -0.4 -2.5
H 1.2 0.5 -2.8
H -0.4 0.3 -1.5
H -0.7 -2.2 -1.9
H -1.8 -1.6 -0.6
H -0.4 -2.5 -0.2
H 1.6 -1.3 1.1
H -1.3 1.7 0.0
H -0.9 3.0 2.1
H -1.9 1.7 2.6
H -0.2 1.6 2.9

Transition state (Å), 128 kJ/mol above it:
C 2.3 -0.6 -1.6
N 1.2 -1.1 -1.1
C -0.0 -0.3 -0.9
C -1.2 -1.3 -1.0
C 0.1 0.3 0.5
S 1.5 -0.2 1.5
C -0.9 1.1 0.9
C -1.0 1.8 2.2
H 3.2 -1.1 -1.5
H 2.2 0.4 -2.1
H -0.0 0.5 -1.6
H -1.2 -1.7 -2.0
H -2.1 -0.7 -0.9
H -1.1 -2.0 -0.2
H 1.3 -1.9 -0.5
H -1.7 1.3 0.2
H -1.6 2.7 2.2
H -1.5 1.1 2.9
H -0.0 1.9 2.7

Product (Å), at -68 kJ/mol:
C 2.3 -0.4 -0.7
N 1.2 -1.1 -1.2
C 0.0 -0.3 -1.1
C -1.3 -1.0 -1.4
C 0.1 0.4 0.3
S 1.7 0.5 0.8
C -1.0 0.8 1.0
C -0.9 1.5 2.3
H 3.1 -1.1 -0.4
H 2.6 0.3 -1.4
H 0.1 0.5 -1.9
H -1.2 -1.5 -2.4
H -2.1 -0.3 -1.4
H -1.4 -1.8 -0.6
H 1.0 -1.9 -0.6
H -2.0 0.7 0.6
H -1.3 2.5 2.3
H -1.5 0.9 3.1
H 0.1 1.5 2.7

Changing bonds at start, saddle and product (Å; atoms numbered as listed): S6-H15 1.34, 2.59, 2.94; C1-S6 4.29, 3.20, 1.85; N2-H15 2.34, 1.02, 1.02